Computed reactions and their energies (electronic energies, gas phase; ±2 kJ/mol)

FC(C(Br)=C1[CH2:2][CH2:3]1)=[S:1] → FC1=C(Br)C(=[CH2:3])[CH2:2][S:1]1 ([1,5] shift of a group): broken C2–C3; formed S1–C2; ΔE -113 kJ/mol

FC(C(Br)=[C:2]1CC1)=[S:1] → FC1=C(Br)[C:2]2(CC2)[S:1]1 (ring closure (ring of 4)): formed S1–C2; ΔE 10 kJ/mol

FC(C(Br)=C1C[CH2:2]1)=[S:1] → F/C(=C(\Br)C1=[CH:2]C1)[SH:1] ([1,5] hydrogen shift): broken C2–H3; formed S1–H3; ΔE 101 kJ/mol

S=[C:2](C(Br)=C1[CH2:3][CH2:4]1)[F:1] → S=[C:2]=C(Br)C([CH2:3][F:1])=[CH2:4] (rearrangement): broken F1–C2, C3–C4; formed F1–C3; ΔE -29 kJ/mol

FC(=S)[C:1]([Br:2])=[C:3]1C[CH2:4]1 → FC(=S)[C:1]#[C:3]C[CH2:4][Br:2] (rearrangement): broken C1–Br2, C3–C4; formed Br2–C4; ΔE -16 kJ/mol